Computed reactant, transition state and product (gas phase, electronic energies; from a machine-learned potential, ±0.7 kcal/mol)

C=C(O)C#CC(O)CN → C=C(O)C=C=CO.C=N

Start (Å)
C 1.175 -1.198 2.868
C 0.213 -0.328 2.549
O -0.514 0.293 3.529
C -0.125 0.017 1.203
C -0.490 0.364 0.102
C -0.830 0.795 -1.260
O -0.986 2.202 -1.340
C 0.218 0.292 -2.261
N 0.397 -1.146 -2.308
H 1.384 -1.425 3.902
H 1.744 -1.675 2.088
H -1.164 0.860 3.111
H -1.804 0.383 -1.530
H -0.189 2.609 -0.990
H 1.174 0.757 -2.014
H -0.075 0.652 -3.245
H -0.455 -1.608 -2.595
H 0.637 -1.504 -1.393

Saddle point (Å), 47.9 kcal/mol above the start
C 0.965 -1.704 2.357
C 0.151 -0.678 2.081
O -0.609 -0.122 3.073
C 0.031 -0.120 0.753
C -0.606 0.825 0.178
C -0.976 1.412 -0.996
O -0.555 2.665 -1.380
C 0.251 0.103 -2.191
N 0.739 -0.961 -1.554
H 1.028 -2.106 3.356
H 1.565 -2.129 1.571
H -1.127 0.587 2.686
H -1.949 1.199 -1.420
H 0.234 2.884 -0.875
H 0.918 0.944 -2.334
H -0.541 -0.015 -2.920
H 0.112 -1.755 -1.650
H 0.677 -0.690 -0.314

Product (Å), 16.2 kcal/mol from the start
C 0.917 -1.488 2.625
C 0.155 -0.529 2.089
O -0.684 0.206 2.866
C 0.187 -0.223 0.658
C -0.543 0.734 0.123
C -1.291 1.684 -0.381
O -0.929 2.996 -0.533
C 0.555 -0.395 -2.924
N 1.004 -1.426 -2.329
H 0.882 -1.700 3.683
H 1.579 -2.054 1.991
H -1.167 0.810 2.291
H -2.292 1.505 -0.745
H -0.037 3.105 -0.192
H 1.110 0.534 -2.848
H -0.363 -0.376 -3.509
H 0.385 -2.220 -2.484
H 0.841 -0.823 0.036

Bond lengths, start to saddle to product (Å; atoms in order): C6–C8 1.53, 2.15, 3.77; N9–H18 1.01, 1.27, 2.45; C4–H18 3.10, 1.37, 1.08


ClC1=CCCO1 → O=C(Cl)C1CC1 ([1,3] shift of a group)

Start (Å)
Cl 2.636 1.012 -1.134
C 1.150 0.464 -0.511
C 0.543 0.796 0.626
C -0.790 0.095 0.642
C -0.596 -0.918 -0.495
O 0.493 -0.415 -1.310
H 0.917 1.494 1.352
H -1.606 0.790 0.438
H -1.004 -0.406 1.584
H -0.287 -1.889 -0.109
H -1.457 -1.036 -1.145

Saddle point (Å), 51.3 kcal/mol above the start
Cl 2.567 1.181 -1.419
C 1.318 0.595 -0.313
C 0.089 0.316 -0.913
C -0.774 -0.673 -0.170
C -0.610 -0.163 1.179
O 1.617 0.391 0.862
H -0.219 0.760 -1.845
H -1.797 -0.522 -0.522
H -0.491 -1.715 -0.295
H -0.129 -0.715 1.969
H -0.987 0.825 1.401

Product (Å), -8.3 kcal/mol from the start
Cl 2.551 1.037 -1.390
C 1.529 0.131 -0.242
C 0.092 0.384 -0.435
C -0.833 -0.780 -0.138
C -0.758 0.351 0.819
O 2.022 -0.582 0.571
H -0.173 1.068 -1.223
H -1.701 -0.869 -0.771
H -0.350 -1.703 0.143
H -0.223 0.187 1.742
H -1.573 1.055 0.858

Changing bonds at start, saddle and product (Å; atoms numbered as listed): C5–O6 1.45, 2.32, 2.94; C3–C5 2.34, 2.26, 1.52